Calculated reactions, lowest barriers found (electronic energies, gas phase; reactants and products apart; closed-shell steps only; from a machine-learned potential)

# OC1CC(CF)=N1

| product | barrier (kcal/mol) | reaction energy (kcal/mol) |
|---|---|---|
| C=C(CF)/N=C/O | 23.1 ± 0.5 | -14.7 ± 0.5 |
| C=C(CF)/N=C\O | 40.5 ± 0.5 | -13.3 ± 0.5 |
| N=C(CF)CC=O | 57.9 ± 0.5 | -16.1 ± 0.5 |
| C=CO.N#CCF | 62.9 ± 0.5 | 4.2 ± 0.5 |
| OC1C/C(=C\F)N1 | 76.1 ± 0.5 | 2.5 ± 0.5 |

# CC#CCC(O)(NC(C)=O)OC

| product | barrier (kcal/mol) | reaction energy (kcal/mol) |
|---|---|---|
| CC#CCC(=O)NC(C)=O.CO | 44.0 ± 0.8 | 10.7 ± 0.8 |
| CC#C/C=C(\NC(C)=O)OC.O | 64.5 ± 0.8 | 20.4 ± 0.8 |
| CO[C@]1(O)C=C=C(C)O[C@@H](C)N1 | 76.3 ± 0.8 | 32.0 ± 0.8 |
| C=C=O.CC#CCC(N)(O)OC | 79.1 ± 0.8 | 40.6 ± 0.8 |

# COC(C)(O)C(F)(F)F

| product | barrier (kcal/mol) | reaction energy (kcal/mol) |
|---|---|---|
| CC(=O)C(F)(F)F.CO | 46.4 ± 0.6 | 16.4 ± 0.6 |
| C=C(OC)C(F)(F)F.O | 73.1 ± 0.6 | 24.1 ± 0.6 |
| COC(C)=O.FC(F)F | 74.6 ± 0.6 | -2.3 ± 0.6 |
| C.COC(=O)C(F)(F)F | 85.0 ± 0.7 | 4.5 ± 0.6 |

# CC(C)=NC=S.CC(F)=C=S

| product | barrier (kcal/mol) | reaction energy (kcal/mol) |
|---|---|---|
| C/C(F)=C1\SC=NC(C)(C)S1 | 5.2 ± 0.8 | -48.3 ± 0.8 |
| C/C(F)=C\SC(C)(C)N=C=S | 16.2 ± 0.8 | -48.9 ± 0.8 |
| CC(F)C(=S)C(C)(C)N=C=S | 33.9 ± 0.8 | -48.3 ± 0.8 |
| CC(C)(CC(F)=C=S)/N=C\S | 42.3 ± 0.8 | -12.6 ± 0.8 |

# CC1=C(NO)NCN1

| product | barrier (kcal/mol) | reaction energy (kcal/mol) |
|---|---|---|
| CC1(O)NCNC1=N | 23.5 ± 0.6 | -53.0 ± 0.6 |
| C=C1NCNC1=N.O | 24.8 ± 2.1 | -36.4 ± 0.6 |
| C=[NH+][C-](NO)C(C)=N | 36.7 ± 0.6 | 19.0 ± 0.6 |
| CC1NC[NH+]=C1N[O-] | 38.0 ± 0.6 | -6.4 ± 0.6 |
| CC1=C(NO)[N-]C[NH2+]1 | 59.9 ± 0.6 | 29.8 ± 0.6 |
| CC1=C(NO)[NH2+]C[N-]1 | 60.5 ± 0.6 | 26.2 ± 0.6 |
| CC1NCN/C1=N\O | 63.5 ± 0.6 | -21.2 ± 0.6 |
| CC1=NCN/C1=N\O.[H][H] | 87.4 ± 0.6 | -0.2 ± 0.6 |

# CCCC(C)(N)CN(C)C

| product | barrier (kcal/mol) | reaction energy (kcal/mol) |
|---|---|---|
| CC(=N)CN(C)C.CCC | 100.4 ± 0.7 | 13.1 ± 0.7 |
| CNC.C[C@@H]1C[C@@](C)(N)C1 | 103.0 ± 2.2 | 20.8 ± 0.7 |

# C#CCC(O)(CO)OC

| product | barrier (kcal/mol) | reaction energy (kcal/mol) |
|---|---|---|
| C#CCC(=O)CO.CO | 46.6 ± 0.4 | 12.5 ± 0.4 |
| C=C1CC(O)(OC)CO1 | 61.7 ± 0.4 | -24.0 ± 0.4 |
| C#CC/C(=C\O)OC.O | 74.9 ± 0.4 | 20.9 ± 0.4 |
| COC1(O)CC=COC1 | 80.2 ± 0.4 | -25.9 ± 0.4 |

# C=C(C)c1cnon1.CN[SiH](C)N

| product | barrier (kcal/mol) | reaction energy (kcal/mol) |
|---|---|---|
| CN[Si](C)(N)N1ON=CC1=C(C)C | 32.3 ± 0.9 | -18.8 ± 0.9 |
| CN[Si@H](C)NC[C@@H](C)c1cnon1 | 55.4 ± 0.9 | -13.9 ± 0.9 |
| CN([SiH](C)N)C(C)(C)c1cnon1 | 57.4 ± 0.9 | -15.0 ± 0.9 |

# COC(O)CP(C)C

| product | barrier (kcal/mol) | reaction energy (kcal/mol) |
|---|---|---|
| CO.CP(C)CC=O | 45.8 ± 0.6 | 14.0 ± 0.6 |
| CO/C=C/P(C)C.O | 65.0 ± 0.6 | 15.4 ± 0.6 |
| COC=O.CP(C)C | 82.8 ± 0.6 | 0.1 ± 0.6 |
| C.CP(C)CC(=O)O | 90.0 ± 2.1 | -18.3 ± 0.6 |
| COC(C)OP(C)C | 92.9 ± 0.6 | -8.5 ± 0.6 |

# C/N=N/[C@H](N)[C@H](F)Cl

| product | barrier (kcal/mol) | reaction energy (kcal/mol) |
|---|---|---|
| C/N=N/[C@H](F)[C@H](N)Cl | 55.8 ± 0.6 | -2.9 ± 0.6 |
| C/N=N/C(N)=C\F.Cl | 62.4 ± 0.6 | 17.3 ± 0.6 |
| CN/N=C(/N)C(F)Cl | 63.1 ± 0.6 | -4.6 ± 0.6 |
| C/N=N/C(N)=C/Cl.F | 70.4 ± 0.6 | 3.1 ± 0.6 |
| C=N/N=C(\N)C(F)Cl.[H][H] | 83.0 ± 0.6 | 17.3 ± 0.6 |

# CCC(O)(CC(N)=O)OC

| product | barrier (kcal/mol) | reaction energy (kcal/mol) |
|---|---|---|
| C=C(N)O.CCC(=O)OC | 39.7 ± 0.7 | 24.1 ± 0.7 |
| CCC(=O)CC(N)=O.CO | 44.4 ± 0.7 | 12.9 ± 0.7 |
| CCC(O)(CC(=N)O)OC | 50.1 ± 0.7 | 16.8 ± 0.7 |
| CC[C@]1(OC)C[C@](N)(O)O1 | 52.2 ± 0.7 | 25.9 ± 0.7 |
| CCC(C)(O)OC.N=C=O | 91.2 ± 0.7 | 19.0 ± 0.7 |

# COC(C)(O)S(C)=O

| product | barrier (kcal/mol) | reaction energy (kcal/mol) |
|---|---|---|
| COC(C)=O.CSO | 7.8 ± 0.6 | -8.4 ± 0.6 |
| COC(C)=O.C[SH]=O | 42.0 ± 0.6 | 3.8 ± 0.6 |
| CC(=O)S(C)=O.CO | 43.8 ± 0.6 | 12.4 ± 0.6 |
| [CH2-][S+](O)C(C)(O)OC | 53.1 ± 0.6 | 27.1 ± 0.6 |
| CC(=O)SO.COC | 70.3 ± 0.6 | 5.7 ± 0.6 |